Calculated reactions, lowest barriers found (gas phase, electronic energies; relative to the pair in contact; products in contact; from a machine-learned potential, ±0.7 kcal/mol)

C=C(C)C(N)=O.C=[N+]([O-])[O-]
* C=C(C)C(=N)[O-].C[N+](=O)[O-], barrier 10.9 kcal/mol, energy change 5.1 kcal/mol
* C=C([CH2-])C(N)=O.C[N+](=O)[O-], barrier 31.6 kcal/mol, energy change 27.6 kcal/mol
* C[N+](=O)[O-].[CH-]=C(C)C(N)=O, barrier 41.2 kcal/mol, energy change 37.4 kcal/mol